Isomers, calculated energies in kcal/mol (gas phase, electronic energies; best shapes found)

CC1CC(=N)NC(=O)N1  0.0
CC1CC(N)=NC(=O)N1  5.2 ± 0.6
NC1CN/C(=N\C=O)C1  22.0 ± 0.6
CC(N)CC(=N)N=C=O  26.2 ± 0.6

O=NSCBr  0.0
O=NCSBr  4.8 ± 0.4
O=NC(S)Br  7.2 ± 0.4
S=NOCBr  12.7 ± 0.4

CC1CSC(=O)NC1=O  0.0
CCC1=NC(=O)SCO1  30.7 ± 0.6
C/C=C1/NC(=O)SCO1  33.8 ± 0.6
C/C=C1/N=C(O)SCO1  42.5 ± 0.6
C/C=C(/N=C=O)OCS  48.7 ± 0.6
C=C[C@@]12N[C@]1(O)SCO2  74.0 ± 0.6

O=C1C=CCS1  0.0
O=C=CC1CS1  32.8 ± 0.4
O=C=C=CCS  48.0 ± 0.4

CN/C(C)=C/C#COC  0.0
C=NC1(C)C/C1=C\OC  2.4 ± 0.6
C/N=C(\C)CC#COC  2.9 ± 0.6

SC1=NSCCCO1  0.0
CCCOSN=C=S  8.1 ± 2.1
S=NC1(S)CCCO1  21.4 ± 2.1
CCCOC(=S)N=S  23.5 ± 2.1
CC/C=[O+]/C(=S)N[S-]  39.5 ± 2.1

C=NCC(O)=S  0.0
O/C=N/CC=S  1.8 ± 0.4
O/C=N\CC=S  3.7 ± 0.4
OC/N=C/C=S  9.8 ± 0.4
OCN1CC1=S  25.9 ± 0.4
SC12CN1CO2  38.9 ± 0.4

CCC1CC=CN=C1SC  0.0
CCC1=C(SC)NC=CC1  4.8 ± 0.7
CC[C@@]12C[C@@H]1CN=C2SC  7.8 ± 0.7
CC[C@@]12C[C@@H]1C=N[C@@H]2SC  14.9 ± 0.7
CCC1=C(SC)[NH2+]C=C[CH-]1  45.1 ± 0.7
CCC1=C([SH+]C)[N-]C=CC1  60.6 ± 0.7

C#C/N=C(/CN=C)OCCC  0.0
C#CN1CNC=C1OCCC  3.2 ± 0.8
C=[C-][N+]1=C(OCCC)C=NC1  13.2 ± 0.8

O=C1NCC1C(=O)O[SiH3]  0.0
NCC(=C=O)C(=O)O[SiH3]  8.1 ± 0.6
O=C(O[SiH3])C1=C(O)NC1  19.9 ± 0.6